Calculated reactions, lowest barriers found (gas phase, no zero-point energy; products apart; closed-shell steps only)

Start: N#C[C@H]1[C@H]2C[C@@]12N
  N#C/C=C/C[C]N   Ea = 141 ± 2 kJ/mol   energy change 23 ± 2 kJ/mol
  C=C/C(N)=C/C#N   Ea = 150 ± 2 kJ/mol   energy change -156 ± 2 kJ/mol
  C=C(N)/C=C\C#N   Ea = 163 ± 2 kJ/mol   energy change -135 ± 2 kJ/mol
  N=C=CC1CC1=N   Ea = 187 ± 2 kJ/mol   energy change 69 ± 2 kJ/mol
  C[C@@H]1C(=N)[C@H]1C#N   Ea = 378 ± 2 kJ/mol   energy change -42 ± 2 kJ/mol


Start: C=CCBN
  B=N.C=CC   Ea = 216 ± 2 kJ/mol   energy change 141 ± 1 kJ/mol  (loss of propene)
  CC1CB1N   Ea = 217 ± 1 kJ/mol   energy change 61 ± 1 kJ/mol
  C1[NH2+][BH-]2CC12   Ea = 265 ± 2 kJ/mol   energy change 184 ± 2 kJ/mol
  C/C=C\BN   Ea = 310 ± 2 kJ/mol   energy change -10 ± 1 kJ/mol  ([1,3] hydrogen shift)
  NB1C=CC1.[H][H]   Ea = 319 ± 1 kJ/mol   energy change 145 ± 1 kJ/mol  (loss of hydrogen)
  C=CCB=N.[H][H]   Ea = 328 ± 2 kJ/mol   energy change 161 ± 1 kJ/mol  (loss of hydrogen)
  B1CCCN1   Ea = 375 ± 1 kJ/mol   energy change -35 ± 1 kJ/mol


Start: C=CCBCC(=O)OC
  C=C=O.C=CCBOC   Ea = 77 ± 3 kJ/mol   energy change 37 ± 3 kJ/mol  (loss of ketene)
  C=CCB1CC(OC)O1   Ea = 206 ± 3 kJ/mol   energy change -48 ± 3 kJ/mol
  C=CCB/C=C(\O)OC   Ea = 228 ± 3 kJ/mol   energy change 58 ± 3 kJ/mol  ([1,3] hydrogen shift)
  C=CCBC=C=O.CO   Ea = 256 ± 3 kJ/mol   energy change 107 ± 3 kJ/mol  (loss of methanol)


Start: CBc1ccc(N)cc1
  CB=C1C=CC(N)=CC1   Ea = 308 ± 3 kJ/mol   energy change 221 ± 3 kJ/mol  ([1,3] hydrogen shift)
  CBC1=CCC(=N)C=C1   Ea = 337 ± 3 kJ/mol   energy change 122 ± 3 kJ/mol  ([1,3] hydrogen shift)
  CBc1cccc(N)c1   Ea = 387 ± 3 kJ/mol   energy change 12 ± 3 kJ/mol
  CBC1C=CC(=N)C=C1   Ea = 443 ± 3 kJ/mol   energy change 132 ± 3 kJ/mol  ([1,5] hydrogen shift)


Start: CBNC(C)=O
  CB/N=C(\C)O   Ea = 200 ± 2 kJ/mol   energy change 72 ± 2 kJ/mol  ([1,3] hydrogen shift)
  C=C(O)NBC   Ea = 297 ± 2 kJ/mol   energy change 86 ± 2 kJ/mol  ([1,3] hydrogen shift)
  C=C=O.CBN   Ea = 360 ± 2 kJ/mol   energy change 144 ± 2 kJ/mol  (loss of ketene)
  C.CBN=C=O   Ea = 388 ± 2 kJ/mol   energy change 71 ± 2 kJ/mol  (loss of methane)


Start: C=C(C)BCc1cccs1
  BCc1cccs1.C=C=C   Ea = 188 ± 3 kJ/mol   energy change 201 ± 3 kJ/mol
  CC(C)=[BH-]/C=C1\C=CC=[S+]1   Ea = 241 ± 3 kJ/mol   energy change 84 ± 9 kJ/mol  ([1,4] hydrogen shift)
  C=C1BC[C@H]2SC=C[C@@H]2C1   Ea = 273 ± 3 kJ/mol   energy change 5 ± 3 kJ/mol
  C=C1BCC2(CC=CS2)C1   Ea = 298 ± 9 kJ/mol   energy change 22 ± 3 kJ/mol
  C=C(C)[B-]12CC13C=CC[S+]23   Ea = 327 ± 3 kJ/mol   energy change 138 ± 3 kJ/mol
  C=C(C)B1CC12C=CCS2   Ea = 327 ± 3 kJ/mol   energy change 131 ± 3 kJ/mol
  CC1(C)BC=C2SC=CC21   Ea = 377 ± 3 kJ/mol   energy change -2 ± 3 kJ/mol